Easiest reactions found, calculated (electronic energies, gas phase; products apart; closed-shell steps only; from a machine-learned potential)

**CC[C@@H](C)[C@@H](CC)ON**

| product | reaction energy (eV) | barrier (eV) |
|---|---|---|
| CC[C@@H](C)[C@@H](CC)[NH2+][O-] | 0.70 ± 0.03 | 2.77 ± 0.09 |
| C/C=C/C(C)CC.NO | 0.71 ± 0.03 | 2.88 ± 0.03 |
| C.C=C(C)C(CC)ON | 0.78 ± 0.03 | 4.20 ± 0.09 |